[4+2] cycloaddition: 5 computed examples (gas phase, no zero-point energy; relative to separate molecules; machine-learned potential)

barrier in kcal/mol
COCc1ccncc1.c1c[nH]cn1 → COCC1=C[C@H]2N=C[C@@H]1[C@H]1N=CN[C@H]12: 37.9 ± 1.0
C=CC=C.COCc1ccco1 → C=C[C@H]1C[C@H]2C=C[C@]1(COC)O2: 24.3 ± 0.5
C=CC=C.COCc1ccc(F)cc1 → C=C[C@H]1C[C@@]2(F)C=C[C@]1(COC)C=C2: 35.8 ± 1.0
C#C/C(O)=C\O.NSCC=O → NSC[C@H]1OC=C=C(O)[C@H]1O: 32.9 ± 0.8
COCC#N.c1ccncc1 → COCC1=N[C@H]2C=C[C@@H]1C=N2: 38.2 ± 0.8